Calculated reactions, lowest barriers found (gas phase, no zero-point energy; products apart; closed-shell steps only; ±0.6 kcal/mol)

Start: CC(=O)C(C)/C=C\N

| product | reaction energy (kcal/mol) | barrier (kcal/mol) |
|---|---|---|
| C/C=C/C=N.CC=O | 26.7 | 62.4 |
| C.CC(=O)/C=C\C=N | 20.3 | 75.7 |